[R]C(CC#N)OC(C)=O ([1,3] hydrogen shift): calculated barriers for 7 substituents R (gas phase, electronic energies; closed-shell steps only; lowest routes found; ±0.7 kcal/mol)

R = carboxy: CC(=O)OC(CC#N)C(=O)O → C=C(O)OC(CC#N)C(=O)O

barrier, reaction energy (kcal/mol)
- H  75.0  26.8
- fluoro  76.2  27.7
- isopropyl  76.3  30.1
- hydroxymethyl  76.5  27.8
- aminomethyl  76.5  26.2
- methylsulfonyl  76.6  28.7
- carboxy  76.8  27.7